Computed reactions, easiest found (gas phase, electronic energies; reactants and products apart; closed-shell steps only)

Reactant: O=C(C[O-])CB(O)O
Product: [O-]C1(CB(O)O)CO1
Barrier: 4.6 ± 0.6 kcal/mol
Reaction energy: +3.5 ± 0.6 kcal/mol

Reactant: O=C(C[O-])CB(O)O
Product: O=CC(O)CB([O-])O
Barrier: 14.1 ± 0.6 kcal/mol
Reaction energy: -17.3 ± 0.6 kcal/mol

Reactant: O=C(C[O-])CB(O)O
Product: C=C(CO)OB([O-])O
Barrier: 29.7 ± 0.6 kcal/mol
Reaction energy: -33.2 ± 0.6 kcal/mol

Reactant: O=C(C[O-])CB(O)O
Product: [O-]/C(=C\O)CB(O)O
Barrier: 42.4 ± 0.6 kcal/mol
Reaction energy: -14.9 ± 0.6 kcal/mol

---

Reactant: CNC(=O)C(=N)C(C)C
Product: C=[NH+]/C([O-])=C(\N)C(C)C
Barrier: 68.8 ± 0.7 kcal/mol
Reaction energy: +42.4 ± 2.1 kcal/mol

Reactant: CNC(=O)C(=N)C(C)C
Product: CC(C)C=N.CN=C=O
Barrier: 87.8 ± 0.6 kcal/mol
Reaction energy: +22.7 ± 0.6 kcal/mol

Reactant: CNC(=O)C(=N)C(C)C
Product: CCC.CNC(=O)C#N
Barrier: 100.9 ± 0.6 kcal/mol
Reaction energy: +16.6 ± 0.6 kcal/mol

---

Reactant: O=C1NC1CF.S=C1N2CC12S
Product: FC[C@H]1N=C1O[C@]1(S)N2C[C@@]21S
Barrier: 23.1 ± 0.8 kcal/mol
Reaction energy: +0.7 ± 0.8 kcal/mol

Reactant: O=C1NC1CF.S=C1N2CC12S
Product: O=C1[C@H](CF)N1[C@@]1(S)N2C[C@]21S
Barrier: 25.4 ± 0.8 kcal/mol
Reaction energy: -13.1 ± 0.8 kcal/mol